Computed reactant, transition state and product (electronic energies, gas phase; ±0.8 kcal/mol)

CC(=O)N[C@@H]1[C@H]2[C@H](CC(=O)O)[C@@H]12 → C/C(O)=N\[C@@H]1[C@H]2[C@H](CC(=O)O)[C@@H]12 ([1,3] hydrogen shift)

Start (Å)
C -0.504 -0.423 0.105
C 0.857 -0.733 0.623
C 0.366 0.679 0.606
C -0.130 0.716 -0.796
C 0.965 -1.419 1.966
C 2.224 -1.006 2.678
O 2.278 -0.340 3.678
O 3.324 -1.460 2.043
N -1.131 1.688 -1.090
C -2.057 1.584 -2.093
C -2.103 0.260 -2.814
O -2.799 2.509 -2.363
H -1.478 -0.729 0.443
H 1.629 -1.011 -0.092
H 0.208 1.369 1.415
H 0.582 0.520 -1.595
H 0.124 -1.151 2.600
H 0.980 -2.500 1.826
H 4.083 -1.132 2.544
H -1.062 2.603 -0.679
H -2.852 0.324 -3.595
H -1.134 0.023 -3.252
H -2.354 -0.543 -2.123

Saddle point (Å), 43 kcal/mol above the start
C -0.255 -0.470 -0.111
C 1.092 -0.735 0.476
C 0.543 0.652 0.472
C 0.106 0.716 -0.951
C 1.149 -1.458 1.801
C 2.302 -0.986 2.644
O 2.217 -0.501 3.740
O 3.484 -1.162 2.015
N -0.914 1.661 -1.262
C -2.054 1.451 -1.866
C -2.632 0.175 -2.360
O -2.654 2.585 -1.960
H -1.223 -0.831 0.187
H 1.912 -0.959 -0.201
H 0.294 1.310 1.285
H 0.862 0.593 -1.724
H 0.239 -1.289 2.371
H 1.264 -2.529 1.632
H 4.160 -0.819 2.612
H -1.509 2.844 -1.354
H -3.236 0.368 -3.241
H -1.851 -0.548 -2.582
H -3.280 -0.241 -1.589

Product (Å), 9 kcal/mol from the start
C -0.560 -0.630 0.451
C 0.875 -0.889 0.763
C 0.384 0.516 0.662
C -0.376 0.403 -0.615
C 1.203 -1.412 2.143
C 2.564 -0.958 2.594
O 2.794 -0.260 3.546
O 3.540 -1.424 1.784
N -1.440 1.340 -0.768
C -2.057 1.412 -1.873
C -1.879 0.623 -3.131
O -3.044 2.327 -2.005
H -1.448 -0.872 1.006
H 1.515 -1.268 -0.029
H 0.337 1.293 1.403
H 0.177 0.125 -1.512
H 0.481 -1.050 2.870
H 1.188 -2.502 2.140
H 4.367 -1.067 2.128
H -3.071 2.804 -1.166
H -1.350 1.224 -3.868
H -1.328 -0.294 -2.953
H -2.858 0.385 -3.539

Bond lengths, start to saddle to product (Å; atoms in order): N9–H20 1.01, 1.33, 2.23; O12–H20 2.42, 1.32, 0.96